Calculated reactions, lowest barriers found (gas phase, no zero-point energy; reactants and products apart; closed-shell steps only)

reaction, reaction energy, barrier (kcal/mol)
C=C(CC)/C(=N/C)NOC -> C=C(CC)C(=N)NC.C=O | -30.4 ± 0.7 | 37.1 ± 0.7
C=CC=C(C)C.NNC1=C(O)N1 -> CC(C)=CCCC1(O)N=C1NN | -71.9 ± 0.8 | 4.1 ± 0.9
NCCC1=C(Br)C(N)=CC1 -> NCCC1=CCC(N)=C1Br | -0.5 ± 0.7 | 34.8 ± 0.7
NCCC1=C(Br)C(N)=CC1 -> NC1=CC[C@]2(CCN2)[C@@H]1Br | 9.8 ± 0.7 | 67.7 ± 0.7
NCCC1=C(Br)C(N)=CC1 -> NC/C=C1\CCC(N)=C1Br | -2.1 ± 0.7 | 75.4 ± 0.7
CC(=S)C1=CC1.CC[SiH2]C#N -> CC[SiH2]C1=NC2CC2=C(C)S1 | -20.9 ± 0.8 | 12.1 ± 0.8
CC(=S)C1=CC1.CC[SiH2]C#N -> CC[Si@H](C#N)[C@H]1C/C1=C(\C)S | -46.4 ± 0.8 | 21.4 ± 0.8
CC(=S)C1=CC1.CC[SiH2]C#N -> CC[SiH]=C=NC(C)(S)C1=CC1 | 34.3 ± 0.8 | 43.9 ± 0.8
CC(=S)C1=CC1.CC[SiH2]C#N -> CC[SiH2]/C=N/C1(C(C)=S)C=C1 | 8.6 ± 0.8 | 46.6 ± 0.8
C=C(F)C(CS)NO -> C/C(F)=C/NO.C=S | 28.4 ± 0.6 | 41.1 ± 0.6
C=C(F)C(CS)NO -> C=C(F)C(=N)CS.O | -28.6 ± 0.6 | 62.7 ± 0.6
C=C(F)C(CS)NO -> C=C(F)/N=C/CS.O | -26.3 ± 0.6 | 77.7 ± 2.1
C[C@H]1C[C@H](N)OC1=S -> CC(CC=N)C(O)=S | 10.6 ± 0.6 | 37.5 ± 0.6